Isomers by computed energy, kJ/mol (gas phase, electronic energies; best shapes found; ±2 kJ/mol)

CC1N=CC=C1S  0
CC1=C(S)CC=N1  2
C[C@]12N=CC[C@H]1S2  8
CC1=NC=CC1S  9
CC1(S)C=CC=N1  12
CC1=CC(S)C=N1  14
C[C@H]1N=C[C@@H]2S[C@H]12  18